Calculated reactions (gas phase, electronic energies; relative to separate molecules; machine-learned potential)

product, barrier (kJ/mol)

CCC(C)N=N
C/C=N\N.C=C	216 ± 2
C[C@H]1[C@@H](C)N1N	267 ± 9
CC/C(C)=N\N	292 ± 2
CC/C(C)=N/N	293 ± 2

C/C(N)=C(/O)P.C/C=C(/Cl)N1NS1
CC[C@](Cl)(N1NS1)[C@@](C)(N)C(=O)P	105 ± 4
CC(=N)[C@](O)(P)[C@@H](C)[C@@H](Cl)N1NS1	124 ± 4
CC(=N)[C@](O)(P)[C@H](C)[C@H](Cl)N1NS1	127 ± 4